Computed reactions and their energies (electronic energies, gas phase; reactants and products apart; machine-learned potential)

reaction, reaction energy (kJ/mol)
CN1CCO1 -> C=NC.C=O | -97 ± 1
CC(=O)O.COC(=O)CC(N)=O -> COC(=O)CC(=N)OC(C)(O)O | 60 ± 4
CC(=O)O.COC(=O)CC(N)=O -> COC(=O)/C=C(\N)OC(C)(O)O | 67 ± 4
CC(=O)O.COC(=O)CC(N)=O -> COC(O)(CC(N)=O)OC(C)=O | 17 ± 4
CC(=O)O.COC(=O)CC(N)=O -> CC(=O)OC(=O)CC(N)=O.CO | 72 ± 4
CC(=O)O.COC(=O)CC(N)=O -> COC(=O)CC(=O)NC(C)(O)O | 0 ± 4